Easiest calculated reactions found for Brc1ccco1, by partner (gas phase, no zero-point energy; relative to separate molecules; products in contact; machine-learned potential, ±0.6 kcal/mol)

phosphine: PC1(Br)C=CCO1, barrier 41.7 kcal/mol, ΔE -11.1 kcal/mol
silane: [SiH3]C1(Br)C=CCO1, barrier 37.3 kcal/mol, ΔE -16.1 kcal/mol
dimethylamine: C[N+](C)=C1C=CCO1.[Br-], barrier 44.6 kcal/mol, ΔE -19.8 kcal/mol
cyclopentadiene: Br[C@@]12C=C[C@@H](O1)[C@@H]1C=CC[C@@H]12, barrier 19.5 kcal/mol, ΔE -14.4 kcal/mol
methylborane: CBC1CC=C(Br)O1, barrier 5.7 kcal/mol, ΔE -16.9 kcal/mol